Easiest reactions found, calculated (electronic energies, gas phase; reactants and products apart; closed-shell steps only; from a machine-learned potential, ±0.5 kcal/mol)

reaction, barrier, reaction energy (kcal/mol)
CCO.CP(C)CN>>C.CCOP(C)CN  74  -11
CCO.CP(C)CN>>CCP(C)(C)(O)CN  74  -3
C=CCN.CCO>>CCOC(C)CN  52  -21
C=CCN.CCO>>NCCCCCO  93  -23
CCO.NCF>>CCNCF.O  83  -6